Computed activation energies (gas phase, no zero-point energy; ±0.4 kcal/mol)

CC1=C2C[N:2]2[O:1]1>>CC(C1=[N:2]C1)=[O:1]
broken O1–N2
barrier 5.2 kcal/mol

CC1=C2[N:2]([O:1]1)[CH2:3]2>>CC(C1=[CH:3][NH:2]1)=[O:1]
broken O1–N2, C3–H4; formed N2–H4
barrier 29.6 kcal/mol